CCNC(C)=O with 9 partners: lowest calculated barriers found (gas phase, no zero-point energy; relative to separate molecules; from a machine-learned potential, ±0.03 eV)

| partner | products | barrier (eV) | reaction energy (eV) |
|---|---|---|---|
| methanethiol | CCNC(C)(O)SC | 1.37 | 0.22 |
| formonitrile oxide | CCN(/C=N\O)C(C)=O | 0.95 | -1.23 |
| formic acid | C=C(NCC)OC(O)O | 1.84 | 1.13 |
| nitrone | CCN(CN(C)O)C(C)=O | 1.14 | -0.74 |
| hydrogen bromide | CCNC(C)(O)Br | 0.23 | 0.10 |
| hydrazine | CCNC(C)(O)NN | 1.73 | 0.06 |
| cyclopentadiene | CCNC(C)(O)C1C=CC=C1 | 1.37 | 0.26 |
| hydroxyborane | CCNC(C)OBO | 0.51 | -1.39 |
| dimethylamine | CCNC(C)(O)N(C)C | 1.71 | 0.23 |